Isomers by computed energy, kJ/mol (electronic energies, gas phase; best shapes found; machine-learned potential, ±3 kJ/mol)

| isomer | energy |
|---|---|
| C=C(CCl)C[SiH2]F | 0 |
| C=C(CF)C[SiH2]Cl | 64 |
| FC1(Cl)CC[SiH2]C1 | 104 |
| FC1(CCl)C[SiH2]C1 | 180 |

| isomer | energy |
|---|---|
| CN(Cc1ccco1)C(=O)CO | 0 |
| CN(/C=C1/C=CCO1)C(=O)CO | 55 |
| CN(Cc1ccco1)C1(O)CO1 | 148 |
| CN(C=C=C/C=C\O)C(=O)CO | 149 |
| C[NH+](Cc1ccco1)/C([O-])=C/O | 173 |

| isomer | energy |
|---|---|
| CC1(Cl)C(=O)OC1=C=N | 0 |
| COC(=O)C(Cl)=C=C=N | 27 |
| COC1=C(Cl)C(=C=N)O1 | 194 |
| COC1=C(Cl)C2(C=N2)O1 | 203 |

| isomer | energy |
|---|---|
| C=C(O)OC(C)(F)CC | 0 |
| CCC(C)(OF)C(C)=O | 294 |
| C=C(O)C(C)(CC)OF | 335 |

| isomer | energy |
|---|---|
| N#CCC1=CCCS1(=O)=O | 0 |
| C/C=C\C1(CC#N)OS1=O | 110 |
| N#CCC1=CCC=S1(=O)O | 187 |
| N#CCC1=S(=O)(O)CC=C1 | 191 |
| N=C1CC2=CCC=S2(=O)O1 | 216 |

| isomer | energy |
|---|---|
| CC(C)(C)C1(Cl)CCCC1=O | 0 |
| CC(C)(C)[C@H]1CCC(=O)[C@@H]1Cl | 13 |
| CC(C)(C)C1(CCl)CCC1=O | 81 |
| CC(C)(C)[C@]1(CCl)C[C@H]1C=O | 117 |
| CC(C)(C)C1(CCl)CC=C1O | 144 |